Isomers, calculated energies in kJ/mol (electronic energies, gas phase; best shapes found; from a machine-learned potential, ±2 kJ/mol)

C[C@@H]1[C@@H](CO)CP(C)[C@]1(C)O < C[C@@H]1[C@H](CO)CP(C)[C@]1(C)O < CPC[C@@H](CO)[C@@H](C)C(C)=O < CPCC(CO)/C(C)=C(/C)O < CPC[C@@H]1CO[C@]1(C)[C@@H](C)O
0, 6, 39, 81, 110

C=CC(C=C=N)SC < C=CC(C#CN)SC < CS[C@@H]1C(=C=N)[C@@H]1C < CSC1(C#CN)CC1 < C=C/C(=C\[C]N)SC < CS[C@@H]1C2=C(N)C[C@@H]21 < CS[C@@H]1[C@H]2C[C@]21[C]N
0, 52, 55, 64, 88, 179, 186

N/C(C=C=O)=N/O < N/C(C#CO)=N/O < N=C(C#CO)NO < NC(=C=CO)N=O < N/C(C#CO)=[NH+]/[O-]
0, 150, 175, 181, 218

C[C@]12CO[C@H](CS1)C2=O < C=C1COCCSC1=O < C=C1COC(CS)C1=O < C=CCOC1CSC1=O ≈ CC1=C(O)C(C=S)OC1 < C=C1CO[C@@H]2CS[C@]12O < C=COCC(=C)C(O)=S < C=C(CO)C1(O)C=CS1
0, 36, 42, 72, 72, 74, 86, 135

C[C@@H]1CN(C)[C@H](F)C(=O)O1 < C/C=C/N(C)C(F)C(=O)O < C=CCN(C)C(F)C(=O)O
0, 26, 51

CC1=CCCC1BN < CC1(BN)C=CCC1 < C[C@H]1CCC[C@@H]1B=N < CC1(B=N)CCCC1 < C[C@@]12CCC[C@@H]1B2N
0, 12, 29, 34, 82